Easiest reactions found, calculated (gas phase, no zero-point energy; products apart; from a machine-learned potential, ±0.7 kcal/mol)

From C/C(Br)=C(\N)[C@@H](C)[C@@H](N)O

| product | barrier (kcal/mol) | reaction energy (kcal/mol) |
|---|---|---|
| C/C(Br)=C(\N)C(C)C=O.N | 40 | +13 |
| C[C@H](Br)[C@]1(N)O[C@H](N)[C@@H]1C | 50 | +2 |
| CC(=C/N)/C(N)=C(/C)Br.O | 62 | +13 |
| C=C(Br)C(=N)[C@@H](C)[C@@H](N)O.[H][H] | 68 | +33 |
| CC/C(N)=C(/C)Br.NC=O | 76 | +1 |
| C/C(Br)=C(\[NH3+])[C-](C)C(N)O | 76 | +56 |
| C[C@@H]1[C@@H](N)[C@@](C)(Br)O[C@@H]1N | 87 | -13 |

---

From C=C(C)SC(=O)C(=O)Cl

| product | barrier (kcal/mol) | reaction energy (kcal/mol) |
|---|---|---|
| C=C1CC(O)(Cl)C(=O)S1 | 39 | -12 |
| CC(=S)COC(Cl)=C=O | 54 | +44 |
| C=C=C.O=C(Cl)C(O)=S | 64 | +41 |

---

From C/C=C/N[C@@](C)(N)[C@@H](C)O

| product | barrier (kcal/mol) | reaction energy (kcal/mol) |
|---|---|---|
| C=C(N)C(C)O.CCC=N | 45 | +17 |
| CC[C@@H]1N[C@@](C)(N)[C@@H](C)O1 | 46 | -12 |
| CC(=N)C(C)O.CCC=N | 48 | +11 |
| C/C=C/N=C(\C)C(C)O.N | 53 | +9 |
| CC/C=N/[C@@](C)(N)[C@@H](C)O | 68 | -5 |
| C=C(N/C=C/C)C(C)O.N | 74 | +17 |